Loss of hydrogen fluoride, calculated (gas phase, electronic energies; products apart; closed-shell steps only; ±0.6 kcal/mol)

reaction energy in kcal/mol
CC(C=O)C(F)(F)Br>>C/C(C=O)=C(\F)Br.F  17.0
CC1(C)OCOC1(C)F>>C=C1OCOC1(C)C.F  21.1
NCOCCC(O)F>>F.NCOC/C=C\O  17.6
CCCC(F)N=C=C=C=O>>CC/C=C/N=C=C=C=O.F  12.9
CC(F)=C=C(O)C1=CC1>>CC#CC(=O)C1=CC1.F  3.3
C/C(C(=O)CNS)=C(\O)F>>CC(=C=O)C(=O)CNS.F  5.3
F[C@H]1C[C@H]1[SiH3]>>F.[SiH3]C1C=C1  40.0
CC#COCCC(N)F>>CC#COC/C=C/N.F  18.2
C=C=CC(C)(C)/N=C(/C)F>>C=C=CC(C)(C)N=C=C.F  27.9
C[C@H](O)[C@@](C)(F)CCl>>C=C(CCl)C(C)O.F  18.0